Easiest reactions found, calculated (electronic energies, gas phase; reactants and products apart; closed-shell steps only)

From C=C[SiH](O)CC

| product | reaction energy (kcal/mol) | barrier (kcal/mol) |
|---|---|---|
| C=C.CC[SiH]=O | 43.4 ± 0.4 | 64.0 ± 0.4 |
| C=C[SiH]=O.CC | 39.3 ± 0.4 | 66.3 ± 0.4 |
| CC[Si]1(O)CC1 | 10.1 ± 0.4 | 74.8 ± 2.0 |
| CC[Si@H]1O[C@H]1C | 29.4 ± 0.4 | 75.0 ± 0.4 |
| CC.O[SiH]1C=C1 | 41.7 ± 0.4 | 94.1 ± 0.5 |
| O[SiH]1CCCC1 | -15.2 ± 0.4 | 96.1 ± 0.5 |

From C=CNN.O=C(O)C1CO1

| product | reaction energy (kcal/mol) | barrier (kcal/mol) |
|---|---|---|
| C[C@H](NN)OC(=O)[C@@H]1CO1 | -18.4 ± 0.7 | 12.4 ± 0.7 |
| N/N=C/CC(O)(O)C1CO1 | -11.6 ± 0.7 | 19.5 ± 0.8 |
| C=CNNC(O)(O)C1CO1 | -3.7 ± 0.7 | 32.8 ± 0.7 |
| C=CNNCC(O)C(=O)O | -34.1 ± 0.7 | 46.8 ± 0.8 |
| N/N=C/CO[C@H](O)[C@H]1CO1 | 4.8 ± 0.7 | 58.4 ± 0.7 |

From Fc1ccc(Cl)o1.Oc1nnon1

| product | reaction energy (kcal/mol) | barrier (kcal/mol) |
|---|---|---|
| O=c1nnon1[C@H]1C=C(F)O[C@@H]1Cl | -3.5 ± 0.9 | 29.4 ± 0.9 |
| O=c1nnon1[C@H]1C=C(Cl)O[C@@H]1F | -6.1 ± 0.9 | 32.4 ± 0.9 |
| [O-]c1non[n+]1[C@]1(Cl)C=C[C@@H](F)O1 | 4.7 ± 0.9 | 33.0 ± 0.9 |
| FC1=CCC(Cl)(Oc2nnon2)O1 | -5.2 ± 0.9 | 43.8 ± 1.0 |

From CC1(Cl)CN=C(O)C(O)=C1Br

| product | reaction energy (kcal/mol) | barrier (kcal/mol) |
|---|---|---|
| Cc1cnc(O)c(O)c1Br.Cl | -9.8 ± 0.8 | 33.6 ± 0.8 |
| CC1(Cl)CNC(=O)C(O)=C1Br | -14.4 ± 0.8 | 37.0 ± 0.8 |
| C[C@]1(Cl)C=NC(O)=C(O)[C@@H]1Br | 10.8 ± 0.8 | 53.7 ± 0.8 |
| OC1=C(O)[C@]2(Br)C[C@]2(Cl)CN1 | 27.5 ± 0.8 | 71.1 ± 0.8 |
| C[C@]1(Cl)CN=C(O)C(=O)[C@H]1Br | -2.4 ± 0.8 | 72.4 ± 0.8 |
| CN1CC(Cl)=C(Br)C(O)=C1O | 26.0 ± 0.8 | 76.2 ± 0.8 |

From CC(=O)/C=C/C(C)(C)C=O

| product | reaction energy (kcal/mol) | barrier (kcal/mol) |
|---|---|---|
| CC(C)=C/C=C(/C)OC=O | -0.1 ± 0.4 | 57.2 ± 0.4 |
| C/C(O)=C/[C@H]1C[C@]1(C)C=O | 13.2 ± 0.4 | 57.7 ± 0.4 |
| C=C(O)/C=C/C(C)(C)C=O | 9.8 ± 0.4 | 68.3 ± 0.4 |

From C=C=C=NOC(=O)OCO

| product | reaction energy (kcal/mol) | barrier (kcal/mol) |
|---|---|---|
| C=C(C#N)OC(=O)OCO | -70.0 ± 0.7 | 20.8 ± 0.7 |
| C=C=C=NOC(=O)O.C=O | 17.0 ± 0.7 | 23.7 ± 0.7 |

From COC1=C[SiH2]CC1(C)O

| product | reaction energy (kcal/mol) | barrier (kcal/mol) |
|---|---|---|
| CO[C@]12C[SiH2]C[C@@]1(C)O2 | 10.1 ± 0.6 | 58.8 ± 0.6 |
| COC1=C[SiH2]C=C1C.O | 12.7 ± 0.6 | 63.5 ± 0.6 |
| COC1=C(C)C[SiH]=C1.O | 39.2 ± 0.6 | 73.5 ± 0.6 |
| C.COC1=C(O)C[SiH]=C1 | 42.9 ± 0.7 | 81.7 ± 0.6 |
| CO/C(=C/[SiH2]C)C(C)=O | 3.0 ± 0.6 | 85.6 ± 0.6 |
| C#C[SiH2]CC(C)=O.CO | 35.3 ± 0.6 | 86.6 ± 0.6 |
| CO/C=C/[SiH2]CC(C)=O | 5.2 ± 0.6 | 88.2 ± 0.6 |
| C.COC1=C[SiH2]CC1=O | 8.7 ± 0.6 | 90.4 ± 0.7 |

From CCC#CC=O.OC/N=N\C=S

| product | reaction energy (kcal/mol) | barrier (kcal/mol) |
|---|---|---|
| CC=C=C(C=O)SC/N=N\CO | -20.4 ± 0.8 | 25.3 ± 0.8 |
| CCC(=C=C=O)N(CO)NC=S | -48.7 ± 0.8 | 31.5 ± 0.9 |